Loss of propene: 6 computed examples (electronic energies, gas phase; products apart; closed-shell steps only; ±0.6 kcal/mol)

(reaction energy; kcal/mol)
CC[SiH2]C(C)CO → C=CC.CC[SiH2]O: -12.7
C=N[C@H](C(C)C)[C@H](C)Cl → C/N=C/C(C)Cl.C=CC: 23.7
CCCS/C=C/SS → C=CC.S=CCSS: 23.0
C=CC[C@](F)(NC)[C@H](C)Cl → C/N=C(\F)C(C)Cl.C=CC: 18.8
C/C=C/[C@]1(O)CSC[C@H](C)O1 → C=CC.CC1CSCC(=O)O1: 8.7
CCC[Si](C)(C)NC → C=CC.CN[SiH](C)C: 31.5